Lowest calculated barriers found (gas phase, no zero-point energy; products apart; closed-shell steps only)

**C=CC(Cl)(C(N)=O)C(C)(C)C**

| product | reaction energy (kcal/mol) | barrier (kcal/mol) | kind |
|---|---|---|---|
| C=CC(Cl)(C(=N)O)C(C)(C)C | 13.9 ± 0.8 | 46.6 ± 0.8 | [1,3] hydrogen shift |
| C/C=C(\Cl)C(N)=O.C=C(C)C | 17.0 ± 0.8 | 53.9 ± 0.8 |  |
| C=C(C)C.C=C/C(Cl)=C(/N)O | 39.8 ± 0.8 | 56.7 ± 0.8 |  |
| CC(C)(C)C1(Cl)CCNC1=O | -15.6 ± 0.8 | 84.6 ± 0.8 |  |
| C#C.CC(C)(C)/C(Cl)=C(\N)O | 61.4 ± 0.8 | 87.8 ± 0.8 | loss of acetylene |
| C=CC(Cl)C(C)(C)C.N=C=O | 13.2 ± 0.8 | 90.3 ± 0.8 | loss of isocyanic acid |

**CC/N=C1\C=COCC1**

| product | reaction energy (kcal/mol) | barrier (kcal/mol) | kind |
|---|---|---|---|
| CCNC1=CCOC=C1 | 5.4 ± 0.6 | 62.4 ± 0.6 | [1,3] hydrogen shift |
| C=C.CCN=C=CC=O | 36.5 ± 0.6 | 65.9 ± 0.6 | retro-[4+2] cycloaddition |
| C=C/C(CC=O)=N/CC | 9.4 ± 0.6 | 79.5 ± 0.6 |  |
| C/C=N\C1=CCOCC1 | 7.5 ± 0.6 | 86.2 ± 0.7 | [1,5] hydrogen shift |
| C.C=NC1=C=COCC1 | 62.9 ± 0.6 | 91.3 ± 2.1 | loss of methane |
| C1CC2COCCC2=N1 | -12.0 ± 0.6 | 107.2 ± 0.6 |  |

**C=C1C[C@H]2C[C@@H]2CC1=C**

| product | reaction energy (kcal/mol) | barrier (kcal/mol) | kind |
|---|---|---|---|
| C1CC2=C1C[C@H]1C[C@@H]1C2 | 5.9 ± 0.4 | 41.3 ± 0.4 | ring closure (ring of 4) |
| C=C1CC=CCCC1=C | -31.5 ± 0.4 | 44.7 ± 2.0 |  |
| C=C1C[C@@]23C[C@@H]2C[C@@]13C | 11.7 ± 0.4 | 96.9 ± 0.4 |  |

**CC(CO)Oc1ccccc1**

| product | reaction energy (kcal/mol) | barrier (kcal/mol) | kind |
|---|---|---|---|
| C=CCO.O=C1C=CC=CC1 | 38.6 ± 0.5 | 56.9 ± 0.4 |  |
| C/C=C/O.O=C1C=CC=CC1 | 33.1 ± 0.5 | 60.8 ± 0.5 |  |
| C/C=C\O.O=C1C=CC=CC1 | 32.9 ± 0.5 | 61.1 ± 0.4 |  |
| C=C(C)Oc1ccccc1.O | 10.3 ± 0.4 | 76.5 ± 0.4 | loss of water |
| OC[C@H]1C[C@@H]2C=CCC=C2O1 | 17.6 ± 0.5 | 104.6 ± 0.4 |  |
| C=O.CCOc1ccccc1 | 21.8 ± 0.4 | 106.7 ± 0.4 | loss of formaldehyde |
| C[C@H]1OC2=CCC=C[C@H]2[C@H]1O | 14.8 ± 0.5 | 108.3 ± 2.1 |  |

**N#CCCC(CO)B(O)O**

| product | reaction energy (kcal/mol) | barrier (kcal/mol) | kind |
|---|---|---|---|
| C=CCCC#N.OB(O)O | -3.0 ± 0.7 | 39.8 ± 0.7 |  |
| N#CC/C=C/CO.OBO | 34.9 ± 0.7 | 66.9 ± 0.7 |  |
| C=C(CO)B(O)O.C=C=N | 51.6 ± 0.7 | 68.0 ± 0.7 |  |
| C=O.N#CCCCB(O)O | 20.3 ± 0.7 | 91.9 ± 0.7 | loss of formaldehyde |
| N=C1CC[C@H](B(O)O)[C@@H]1O | -5.3 ± 0.7 | 96.2 ± 0.8 |  |

**CSC(C)(O)OS**

| product | reaction energy (kcal/mol) | barrier (kcal/mol) | kind |
|---|---|---|---|
| CSC(C)=O.OS | 1.7 ± 0.5 | 36.8 ± 0.5 |  |
| CC(=O)OS.CS | 0.8 ± 0.5 | 42.0 ± 0.5 | loss of methanethiol |
| C=C(O)SC.O=[SH2] | 40.9 ± 0.5 | 46.7 ± 0.5 |  |
| C.CSC(=O)OS | -2.3 ± 0.5 | 83.8 ± 0.5 | loss of methane |